Partners for O=CCCl: lowest computed barriers found (gas phase, no zero-point energy; relative to the pair in contact; products in contact; from a machine-learned potential, ±0.5 kcal/mol)

| partner | products | barrier (kcal/mol) | reaction energy (kcal/mol) |
|---|---|---|---|
| methanethiolate | CSCC=O.[Cl-] | 3.5 | -30.4 |
| methoxymethyl cation | COC/[O+]=C\CCl | 5.0 | -0.3 |
| hydroperoxide ion | O=[C-]CCl.OO | 8.6 | 8.0 |
| bromide | O=CCBr.[Cl-] | 12.6 | 5.2 |
| acetylium | CC(=[OH+])O/C=C/Cl | 23.4 | -5.3 |
| nitronium | O=[N+]1OCC(Cl)O1 | 45.4 | 12.1 |